Calculated barriers (gas phase, no zero-point energy; relative to separate molecules; closed-shell steps only; machine-learned potential)

{"reactant": "CC1=N[C]OC1.O=C(Cl)CO", "reactions_kcal_mol": [{"product": "CC1(OCC(=O)Cl)CO[C]N1", "barrier": 30.3, "error": 0.8, "type": "addition"}]}
{"reactant": "FC1CCOPC1", "reactions_kcal_mol": [{"product": "C1=CCPOC1.F", "barrier": 61.9, "error": 0.5, "type": "loss of hydrogen fluoride"}, {"product": "C1=CPOCC1.F", "barrier": 63.0, "error": 0.5, "type": "loss of hydrogen fluoride"}, {"product": "CCC(F)CP=O", "barrier": 64.8, "error": 2.1}, {"product": "C=CCCOPF", "barrier": 67.5, "error": 0.5}, {"product": "OCCC(F)C=P", "barrier": 71.9, "error": 0.5}, {"product": "C=CC(F)CPO", "barrier": 78.4, "error": 0.5}, {"product": "FCC1CCOP1", "barrier": 79.6, "error": 0.5}, {"product": "O=CCC(F)CP", "barrier": 91.2, "error": 0.5}]}